[R]C(O)CC=O: computed barriers for 46 substituents R (gas phase, electronic energies; products apart; lowest routes found; from a machine-learned potential)

R = dimethylphosphino: CP(C)C(O)CC=O → C=CO.CP(C)C=O

| R | barrier (kJ/mol) | reaction energy (kJ/mol) |
|---|---|---|
| hydroxy | 142 ± 1 | 45 ± 1 |
| isopropenyl | 147 ± 1 | 78 ± 1 |
| 4-methoxyphenyl | 149 ± 2 | 82 ± 2 |
| fluoro | 151 ± 2 | 75 ± 2 |
| 2-furyl | 152 ± 2 | 90 ± 2 |
| 2-thienyl | 153 ± 3 | 84 ± 3 |
| aminomethyl | 155 ± 2 | 103 ± 2 |
| bromo | 155 ± 2 | 93 ± 2 |
| 4-fluorophenyl | 155 ± 4 | 88 ± 4 |
| methylthio | 157 ± 2 | 66 ± 2 |
| trimethylsilyl | 157 ± 3 | 121 ± 3 |
| 4-(trifluoromethyl)phenyl | 158 ± 4 | 95 ± 4 |
| silyl | 160 ± 2 | 124 ± 2 |
| acetamido | 161 ± 3 | 73 ± 3 |
| acetoxy | 161 ± 2 | 103 ± 2 |
| methoxy | 162 ± 1 | 43 ± 1 |
| trifluoromethoxy | 162 ± 3 | 78 ± 3 |
| oxiranyl | 162 ± 1 | 108 ± 1 |
| dimethylphosphino | 162 ± 2 | 107 ± 2 |
| tert-butyl | 162 ± 2 | 98 ± 2 |
| propynyl | 163 ± 1 | 101 ± 1 |
| isopropyl | 163 ± 1 | 101 ± 1 |
| hydroxymethyl | 163 ± 1 | 108 ± 1 |
| allyl | 163 ± 1 | 104 ± 1 |
| mercapto | 164 ± 2 | 76 ± 2 |
| acetyl | 164 ± 1 | 120 ± 1 |
| carbamoyl | 164 ± 2 | 123 ± 2 |
| chloromethyl | 165 ± 2 | 115 ± 2 |
| methylsulfonyl | 165 ± 3 | 134 ± 3 |
| methoxymethyl | 166 ± 1 | 114 ± 1 |
| methyl | 167 ± 1 | 103 ± 1 |
| ethyl | 168 ± 1 | 102 ± 1 |
| methoxycarbonyl | 169 ± 2 | 127 ± 2 |
| cyclobutyl | 169 ± 2 | 99 ± 2 |
| ethynyl | 169 ± 1 | 108 ± 1 |
| cyano | 170 ± 2 | 127 ± 2 |
| carboxy | 170 ± 1 | 118 ± 1 |
| fluoromethyl | 171 ± 2 | 117 ± 2 |
| H | 172 ± 1 | 122 ± 1 |
| phenoxy | 173 ± 2 | 64 ± 2 |
| carboxymethyl | 176 ± 2 | 117 ± 2 |
| cyanomethyl | 177 ± 2 | 118 ± 2 |
| difluoromethyl | 177 ± 2 | 133 ± 2 |
| formyl | 178 ± 1 | 125 ± 1 |
| dihydroxyboryl | 179 ± 2 | 116 ± 2 |
| trifluoromethyl | 179 ± 3 | 138 ± 3 |